Reactions found by calculation (electronic energies, gas phase; reactants and products apart; closed-shell steps only)

reactant: CCC(N=[CH2:1])=C(O)[OH:2]
product: CC/C(=N/[CH3:1])C(O)=[O:2]
bonds: broken O2-H3; formed C1-H3
barrier: 127 ± 2 kJ/mol
reaction energy: -63 ± 2 kJ/mol

reactant: C=NC(CC)=[C:1]([OH:2])[OH:3]
product: C=NC(CC)=[C:1]=[O:2].[OH2:3]
bonds: broken C1-O3, O2-H4; formed O3-H4
barrier: 216 ± 2 kJ/mol
reaction energy: 100 ± 2 kJ/mol

---

reactant: NC1OC[NH:3]S1.S=NOC[CH:2]=[CH2:1]
product: N[C@@H]1OC[N:3]([C@H:2](CON=S)[CH3:1])S1
bonds: broken N3-H4; formed C1-H4, C2-N3
barrier: 221 ± 4 kJ/mol
reaction energy: -76 ± 4 kJ/mol

reactant: NC1OC[NH:3]S1.S=NOC[CH:2]=[CH2:1]
product: NC1OC[N:3]([CH2:1][CH2:2]CON=S)S1
bonds: broken N3-H4; formed C1-N3, C2-H4
barrier: 288 ± 4 kJ/mol
reaction energy: -91 ± 4 kJ/mol

---

reactant: O=C[C@@H]1O[NH:1][C@@H:2]2NC[C@H]1[S:3]2
product: O=C[C@@H]1O[N:1]=[CH:2]NC[C@H]1[SH:3]
bonds: broken N1-H4, C2-S3; formed S3-H4
barrier: 148 ± 3 kJ/mol
reaction energy: 5 ± 3 kJ/mol

reactant: O=C[C@@H]1ON[C@@H:1]2[NH:2]C[C@H]1[S:3]2
product: O=C[C@@H]1ON[CH:1]=[N:2]C[C@H]1[SH:3]
bonds: broken C1-S3, N2-H4; formed S3-H4
barrier: 152 ± 3 kJ/mol
reaction energy: 37 ± 3 kJ/mol

reactant: O=C[C@@H:1]1[C@@H]2CN[C@H](N[O:2]1)S2
product: [O-]/C=[CH:1]\[C@@H]1CN[C@H]([NH+]=[O:2])S1
bonds: broken C1-O2
barrier: 178 ± 9 kJ/mol
reaction energy: 163 ± 9 kJ/mol

reactant: O=C[C@@H:1]1[C@@H]2CN[C@@H](S2)[NH:3][O:2]1
product: O=C[C:1]([C@@H]1CN[C@H]([NH2:3])S1)=[O:2]
bonds: broken C1-H4, O2-N3; formed N3-H4
barrier: 258 ± 3 kJ/mol
reaction energy: -167 ± 3 kJ/mol

reactant: O=C[C@@H]1O[NH:1][C@H:2]2S[C@@H]1C[NH:3]2
product: O=C[C@H](O[NH2:1])[C@H]1C[N:3]=[CH:2]S1
bonds: broken N1-C2, N3-H4; formed N1-H4
barrier: 266 ± 3 kJ/mol
reaction energy: 4 ± 3 kJ/mol

---

reactant: ClCC1=[CH:3][N:2]1C=[CH2:1]
product: ClCC1=[CH:3][CH2:1]C=[N:2]1
bonds: broken N2-C3; formed C1-C3
barrier: 91 ± 9 kJ/mol
reaction energy: -335 ± 2 kJ/mol

reactant: ClCC1=[CH:4][N:3]1[CH:2]=[CH2:1]
product: ClCC1=[N:3][CH2:4]1.[CH:1]#[CH:2]
bonds: broken C1-H5, C2-N3; formed C4-H5
barrier: 174 ± 2 kJ/mol
reaction energy: 10 ± 2 kJ/mol

reactant: ClC[C:4]1=C[N:3]1[CH:2]=[CH2:1]
product: ClC[CH:4]1C=[N:3]1.[CH:1]#[CH:2]
bonds: broken C1-H5, C2-N3; formed C4-H5
barrier: 182 ± 2 kJ/mol
reaction energy: 13 ± 2 kJ/mol